Computed reactions and their energies (gas phase, electronic energies; reactants and products apart; closed-shell steps only; machine-learned potential, ±3 kJ/mol)

reactant: C1CC(CSSCC([CH3:1])=[O:2])C1
product: C1CC(CSSCC(=[CH2:1])[OH:2])C1
bonds: broken C1-H3; formed O2-H3
reaction energy: 48 kJ/mol

reactant: CC(=O)CS[S:1][CH2:2][CH:3]1CCC1
product: C1C[C:3](=[CH2:2])C1.CC(=O)CS[SH:1]
bonds: broken S1-C2, C3-H4; formed S1-H4
reaction energy: 109 kJ/mol

reactant: CC(=O)CSSC[CH:1]1C[CH2:2][CH2:3]1
product: CC(=O)CSSC[C:1](C[CH3:2])=[CH2:3]
bonds: broken C1-H4, C2-C3; formed C2-H4
reaction energy: -24 kJ/mol

reactant: O=[C:2]([CH2:1]SSCC1CCC1)[CH3:3]
product: O=[CH:2][CH2:3][CH2:1]SSCC1CCC1
bonds: broken C1-C2, C3-H4; formed C1-C3, C2-H4
reaction energy: 20 kJ/mol

---

reactant: CC(=[CH2:1])[C@@:2](C)([C@H](C)N)[O:3][CH3:4]
product: CC([CH3:1])=[C:2](C)C(C)N.[O:3]=[CH2:4]
bonds: broken C2-O3, C4-H5; formed C1-H5
reaction energy: 49 kJ/mol

reactant: C=C(C)[C@:1]([C@H](C)N)([CH3:2])[O:3]C
product: C=C(C)[C:1](C(C)N)=[CH2:2].C[OH:3]
bonds: broken C1-O3, C2-H4; formed O3-H4
reaction energy: 61 kJ/mol

reactant: C=C(C)[C@](C)(OC)[C@H:1]([CH3:2])[NH2:3]
product: C=C(C)C(C)(OC)[CH:1]=[CH2:2].[NH3:3]
bonds: broken C1-N3, C2-H4; formed N3-H4
reaction energy: 65 kJ/mol

reactant: CO[C@](C)([C@H](C)[NH2:3])[C:2](C)=[CH2:1]
product: CO[C@]1(C)[C@H](C)[NH:3][C:2]1(C)[CH3:1]
bonds: broken N3-H4; formed C1-H4, C2-N3
reaction energy: 10 kJ/mol

reactant: CO[C@](C)([C@@H](N)[CH3:3])[C:2](C)=[CH2:1]
product: CO[C@]1(C)[C@@H](N)[CH2:3][CH2:1][C@H:2]1C
bonds: broken C3-H4; formed C1-C3, C2-H4
reaction energy: -64 kJ/mol

---

reactant: CC#CCSSC[CH:1]1[CH2:2][O:3]1
product: CC#CCSSC[C:1]([CH3:2])=[O:3]
bonds: broken C1-H4, C2-O3; formed C2-H4
reaction energy: -114 kJ/mol

reactant: CC#CCSS[CH2:1][CH:2]1C[O:3]1
product: CC#CCSS/[CH:1]=[CH:2]/C[OH:3]
bonds: broken C1-H4, C2-O3; formed O3-H4
reaction energy: -43 kJ/mol

reactant: CC#CCSSC[CH:1]1[CH2:2][O:3]1
product: CC#CCSSC[CH2:1][CH:2]=[O:3]
bonds: broken C1-O3, C2-H4; formed C1-H4
reaction energy: -91 kJ/mol

reactant: C[C:4]#[C:3]CS[S:1]C[CH:2]1CO1
product: C[CH:4]1[C:2]2(CO2)C[S+:1]2SC[C-:3]21
bonds: broken C2-H5; formed S1-C3, C2-C4, C4-H5
reaction energy: 138 kJ/mol

---

reactant: C[C@@H]1[C@H](Br)[C:3]1=[S:4].OC1[CH2:1]N=[C:2]1F
product: C[C@@H]1[C@H](Br)[C@@H:3]1[S:4][C@:2]1(F)N=[CH:1][C@H]1O
bonds: broken C1-H5; formed C2-S4, H5-C3
reaction energy: -113 kJ/mol

reactant: C[C@H:3]1C(=[S:4])[C@H]1Br.OC1C[N:1]=[C:2]1F
product: C[C:3]1=C([S:4][N:1]2C[C@@H](O)[C@H:2]2F)[C@H]1Br
bonds: broken C3-H5; formed N1-S4, C2-H5
reaction energy: -40 kJ/mol